Isomers, calculated energies in kJ/mol (gas phase, no zero-point energy; best shapes found; ±3 kJ/mol)

isomer,energy
C[C@@H]1[C@@H]2O[C@H]3C[C@@H]2O[C@@H]1S3,0
CC1=CO[C@H]2CCO[C@@H]1S2,63
CC1=CSC(CC=O)OC1,67
C[C@H](C=O)[C@@H]1OCC=CS1,78
C=C[C@@H]1OC=C(C)[C@H](O)S1,107
C/C(C=O)=C/OCCC=S,137
C/C1=C/O/C=C\COC1S,183

isomer,energy
C[C@H]1C(N)=N[C@H](S)[C@H]1N,0
C[C@@H]1C(N)=N[C@H](S)[C@H]1N,0
CC1=C(N)N[C@H](S)[C@H]1N,38
C[C@H]1C(N)=[NH+][C@H]([S-])[C@H]1N,75
CC1=C(N)[NH2+][C@H]([S-])[C@H]1N,142

isomer,energy
O=C1CNN1S,0
O=CCNN=S,7
O=C1C[NH2+]N1[S-],98

isomer,energy
CN(CO)N=O,0
C/N=N/OCO,15
CO/N=N/CO,39

isomer,energy
COC1CCN=C1CO,0
C=N[C@H]1COC[C@@H]1OC,80
C=N[C@H]1COC[C@H]1OC,85
C=NC(CO)C(=C)OC,85

isomer,energy
C=C1C=CC[SiH]1C,0
CC1=CC=C[SiH]1C,3
CC1=[Si](C)CC=C1,92
C=C/C=C1/C[SiH]1C,163
C[Si@H]1C[C@@H]2C=C1C2,279